Calculated reaction energies (electronic energies, gas phase; products apart; closed-shell steps only; machine-learned potential, ±0.03 eV)

C#CC(O)C1=CNNO1
→ C#CC(O)/C([O-])=C/[NH+]=N: ΔE -1.39 eV

CNOC(C)(N)C(=C=O)C=O
→ C=N.CC(N)(O)C(=C=O)C=O: ΔE -0.88 eV

OC1C=C(NCC[SiH3])ON1
→ O=C(NCC[SiH3])[C@@H]1N[C@@H]1O: ΔE -1.49 eV
→ NO/C(=C\C=O)NCC[SiH3]: ΔE 0.15 eV
→ C=C[SiH3].N=C1CC(O)NO1: ΔE 0.52 eV
→ OC1C/C(=[NH+]/CC[SiH3])O[N-]1: ΔE 0.91 eV
→ OC1C/C(=[NH+]\CC[SiH3])O[N-]1: ΔE 1.01 eV
→ ONC(O)C=C=NCC[SiH3]: ΔE 0.80 eV

BCC(=C)C(C)S
→ C[C@@H](S)[C@@]1(C)BC1: ΔE 0.54 eV
→ BC[C@@]1(C)S[C@@H]1C: ΔE -0.17 eV

C=CCCOC1CCN1
→ C1CCN2CCC2OC1: ΔE -0.72 eV
→ C=CCCOC=C.C=N: ΔE 0.64 eV
→ C=CCCOC1[CH-]C[NH2+]1: ΔE 2.56 eV
→ C=CCCNCCC=O: ΔE -0.78 eV

C/C(Cl)=C/C(=N)C(C)C
→ CC(Cl)=C=C(N)C(C)C: ΔE 0.66 eV
→ C=C(Cl)/C=C(\N)C(C)C: ΔE 0.06 eV
→ C=C=CC(=N)C(C)C.Cl: ΔE 1.26 eV
→ C/C(Cl)=C/C#N.CCC: ΔE 0.29 eV
→ CC(C)C(C)(Cl)C=C=N: ΔE 0.37 eV
→ C[C@@H]1C[C@@H]([C@H](C)Cl)C1=N: ΔE 0.12 eV